Computed reactant, transition state and product (electronic energies, gas phase; machine-learned potential, ±0.5 kcal/mol)

C=COC(=C)C1COC1 → C#CC1COC1.CC=O (loss of acetaldehyde)

19
reactant, positions in Å
C 1.58 0.38 -3.11
C 0.91 0.71 -2.02
O 0.43 -0.24 -1.16
C 0.41 0.06 0.18
C 1.13 1.03 0.74
C -0.53 -0.87 0.87
C -0.92 -0.63 2.33
O -2.32 -0.71 2.01
C -2.03 -0.68 0.60
H 1.88 1.14 -3.81
H 1.83 -0.65 -3.32
H 0.65 1.73 -1.75
H 1.06 1.21 1.80
H 1.82 1.63 0.18
H -0.21 -1.89 0.69
H -0.62 -1.39 3.05
H -0.66 0.36 2.72
H -2.54 -1.48 0.06
H -2.28 0.28 0.15

19
transition state, 59.3 kcal/mol above the reactant
C 1.70 0.76 -2.36
C 0.34 0.47 -2.24
O -0.06 -0.49 -1.52
C 0.48 -0.04 0.41
C 1.44 0.77 0.34
C -0.56 -0.89 0.94
C -0.90 -0.75 2.44
O -2.30 -0.59 2.14
C -2.02 -0.45 0.73
H 2.00 1.62 -2.95
H 2.41 -0.05 -2.26
H -0.39 1.21 -2.59
H 2.11 1.30 0.99
H 1.69 1.02 -0.94
H -0.39 -1.92 0.64
H -0.71 -1.61 3.07
H -0.49 0.15 2.90
H -2.64 -1.11 0.12
H -2.12 0.58 0.39

19
product, 17.2 kcal/mol relative to the reactant
C 1.54 0.29 -2.68
C 0.13 0.11 -2.21
O -0.35 -0.95 -1.88
C 0.68 0.36 1.06
C 1.57 1.18 0.94
C -0.40 -0.59 1.22
C -1.00 -0.75 2.63
O -2.33 -0.55 2.12
C -1.82 -0.14 0.84
H 1.53 0.61 -3.72
H 2.10 -0.64 -2.58
H -0.49 1.02 -2.20
H 2.35 1.88 0.86
H 2.01 1.08 -2.10
H -0.14 -1.54 0.76
H -0.88 -1.72 3.11
H -0.71 0.05 3.32
H -2.29 -0.67 0.01
H -1.91 0.94 0.70

Bond lengths, start to saddle to product (Å; atoms in order): O3–C4 1.37, 2.06, 3.38; C5–H14 1.08, 1.33, 3.07; C1–H14 3.52, 1.44, 1.09


C=C[SiH](C=C)OCCl → C=C/[SiH]=C\C.O=CCl

17
reactant, positions in Å
C -0.77 -1.01 -1.92
C -0.94 0.20 -1.37
Si 0.17 0.86 -0.04
C 1.56 -0.31 0.32
C 2.83 0.06 0.14
O -0.75 1.18 1.31
C -1.81 0.41 1.72
Cl -1.30 -1.24 2.25
H -1.42 -1.38 -2.70
H 0.04 -1.66 -1.60
H -1.76 0.81 -1.74
H 0.75 2.16 -0.40
H 1.36 -1.31 0.70
H 3.09 1.05 -0.22
H 3.66 -0.61 0.34
H -2.27 0.87 2.59
H -2.53 0.24 0.93

17
transition state, 65.7 kcal/mol above the reactant
C -1.57 -0.85 -1.18
C -0.81 0.37 -1.53
Si 0.47 0.92 -0.50
C 1.75 -0.19 0.21
C 2.96 0.29 0.53
O -0.79 1.06 1.20
C -1.49 0.17 1.68
Cl -0.82 -1.32 2.26
H -2.27 -1.16 -1.96
H -0.94 -1.71 -0.93
H -1.33 1.12 -2.12
H 0.96 2.30 -0.58
H 1.57 -1.25 0.34
H 3.21 1.34 0.42
H 3.75 -0.35 0.92
H -2.56 0.26 1.83
H -2.19 -0.68 -0.27

17
product, 54.0 kcal/mol relative to the reactant
C -1.65 -1.07 -1.12
C -1.04 0.30 -1.32
Si 0.55 0.79 -0.93
C 1.79 -0.28 -0.11
C 3.00 0.18 0.25
O -0.89 1.63 2.70
C -1.34 0.68 2.17
Cl -0.83 -0.97 2.53
H -1.95 -1.50 -2.07
H -0.95 -1.76 -0.64
H -1.69 1.04 -1.79
H 1.01 2.17 -1.18
H 1.54 -1.31 0.11
H 3.30 1.21 0.06
H 3.72 -0.45 0.75
H -2.12 0.67 1.40
H -2.54 -1.02 -0.49

Changing bonds at start, saddle and product (Å; atoms numbered as listed): Si3–O6 1.66, 2.12, 3.99; C7–H17 1.09, 2.24, 3.38; C1–H17 3.58, 1.12, 1.09